[R]C(N)(O)Cc1ccc(F)cc1 (loss of water): calculated barriers for 5 substituents R (electronic energies, gas phase; products apart; closed-shell steps only; lowest routes found; ±0.9 kcal/mol)

R = chloromethyl: NC(O)(CCl)Cc1ccc(F)cc1 → N=C(CCl)Cc1ccc(F)cc1.O

barrier relative to R = H, reaction energy (kcal/mol)
- ethyl  -4  12
- chloromethyl  -1  15
- fluoromethyl  0  15
- H  0  14
- chloro  5  13
(R = H: 56 kcal/mol)